Isomers, calculated energies in kcal/mol (gas phase, no zero-point energy; best shapes found; ±0.6 kcal/mol)

N=C(C=O)C1C=N1 < N=C=COC1C=N1 < N=C=CON1C=C1
0.0, 32.5, 87.3

C=C(O)/C(C=N)=N\C < C/N=C1\C(=O)CC1N < C=NC1=C(O)CC1N
0.0, 2.0, 8.6

CC[S+]1[BH2-]C(Cl)OCOC1=O < CC[S+]1[BH2-]C2OCOC21OCl < CCS[BH2-]C1OCO/C1=[O+]\Cl
0.0, 53.1, 68.0

N=C1SCC1C(=O)O < NC(=S)C1COC1=O < N=C1SC(=O)C1CO < N=C(S)C1COC1=O < N/C(S)=C1/COC1=O < NC(=S)C1=C(O)OC1
0.0, 3.1, 14.0, 15.0, 17.1, 28.8

C=CC(Cl)=C=CF < FC(Cl)=C=C1CC1 < FC#CC1(Cl)CC1 < F[C]C1=C(Cl)CC1 < F[C]C(Cl)=C1CC1
0.0, 18.8, 23.6, 40.7, 51.4

COC(=O)OCc1cccs1 < C=C1SC=CC1OC(=O)OC < C=C=CC(=S)COC(=O)OC < COC(=O)OCC=C=CC=S < COC(=O)OC=C=C/C=C\S < CO[C@]12OC[C@]13C=C[C@H](O2)S3
0.0, 19.0, 46.5, 49.5, 52.0, 77.4

COCC1=CCOC=N1 < COCC1=NCOC=C1 < CO/C=C1\C=COCN1 < COC[C@]12C[C@H]1OC=N2 < C=N/C(=C\C=O)COC < COCC1=C[C@H]2O[C@H]2N1
0.0, 1.4, 7.6, 8.6, 11.9, 14.0

C/C(O)=C(/Cl)C[SiH2]F < CC(O)(F)/C(Cl)=C/[SiH3] < C/C(O)=C(/Cl)C(F)[SiH3]
0.0, 47.9, 57.9